Isomers by computed energy, kcal/mol (gas phase, electronic energies; best shapes found; from a machine-learned potential, ±0.6 kcal/mol)

| isomer | energy |
|---|---|
| C=COC1=C(N)CC1=S | 0 |
| C=COC1=C(S)CC1=N | 7 |
| C=COC(=C=N)C(C)=S | 14 |
| C=COC(=C=S)C(=C)N | 15 |
| N[C@@]12CC3=C1O[C@@H](C2)S3 | 36 |
| C=COC1=C(N)C=C1S | 47 |

| isomer | energy |
|---|---|
| BCC(C)CC=N | 0 |
| BC/C(C)=C\CN | 2 |
| CC1C=[NH+]C[BH2-]C1 | 5 |
| BC[C@@H](C)[C@H]1CN1 | 16 |
| BCC(C)/C=[NH+]/[CH2-] | 40 |

| isomer | energy |
|---|---|
| CC1=COC(C)N([SiH3])C1=S | 0 |
| CC1=COC(C)=NC1S[SiH3] | 6 |
| C=CN([SiH3])C(=S)C(C)C=O | 18 |
| C=CN([SiH3])C(=S)/C(C)=C\O | 22 |
| CC1=C(S)N2[SiH2][C@@H]1O[C@@H]2C | 27 |

| isomer | energy |
|---|---|
| C=C=NCNC(=O)C=S | 0 |
| C=NC(=O)CSC=C=N | 6 |
| N=C(C=S)OC1=NCC1 | 9 |
| C=NC(=C)OC(=N)C=S | 12 |

| isomer | energy |
|---|---|
| CC(=N)C[Si](C)(C)Br | 0 |
| C/C(=C/Br)N[SiH](C)C | 28 |
| CC(C(=N)Br)[SiH](C)C | 39 |
| CC(=N)C(Br)[SiH](C)C | 40 |
| C/C(N)=C(\Br)[SiH](C)C | 41 |
| C=C(N)C(Br)[SiH](C)C | 42 |

| isomer | energy |
|---|---|
| O=C1CCCCN1 | 0 |
| CC1CCN=C1O | 12 |
| CCCCN=C=O | 13 |
| CCCC1N=C1O | 55 |